Calculated reaction energies (gas phase, electronic energies; reactants and products apart; machine-learned potential)

From C=CS(C)(=O)=O.CN=[N+]=[N-]
- CN1CC(S(C)(=O)=O)N=N1: energy change -29.2 ± 0.7 kcal/mol  ([3+2] cycloaddition)
- C/N=N/N=C\CS(C)(=O)=O: energy change -13.7 ± 0.7 kcal/mol
- C=CS(C)=O.CN=O.N#N: energy change 0.6 ± 0.7 kcal/mol  (loss of nitrogen)


From C=CC#CC.CN=[N+]=[N-]
- C=Cc1c(C)nnn1C: energy change -69.2 ± 0.6 kcal/mol  ([3+2] cycloaddition)
- C=Cc1nnn(C)c1C: energy change -69.6 ± 0.6 kcal/mol  ([3+2] cycloaddition)
- C=CC1=C(C)N1/N=N/C: energy change 19.6 ± 0.7 kcal/mol  ([2+1] cycloaddition)


From C=CNC(C)=O.C=COC
- COC(C)C/C=N\C(C)=O: energy change -14.6 ± 0.7 kcal/mol  (addition)
- COCCC/C=N/C(C)=O: energy change -14.4 ± 0.7 kcal/mol  (addition)
- C=C/N=C(/C)OC(C)OC: energy change -1.1 ± 0.7 kcal/mol  (addition)
- C=CN(CCOC)C(C)=O: energy change -14.7 ± 0.7 kcal/mol  (addition)


From C=CCC=C.C=COC
- C=C/C=C/CCCOC: energy change -25.3 ± 0.4 kcal/mol  (addition)
- C=CCC(C)CCC=O: energy change -42.8 ± 0.4 kcal/mol